Computed reactant, transition state and product (gas phase, electronic energies; ±2 kJ/mol)

CC(O)C1=NNC1 → C=C(N=N)C(C)O (ring opening)

Start (Å)
C -1.073 1.112 -1.146
C 0.136 1.113 -0.225
O -0.026 2.090 0.783
C 0.344 -0.223 0.395
N 0.398 -0.473 1.662
N 0.394 -1.912 1.442
C 0.464 -1.652 -0.031
H -0.942 0.395 -1.957
H -1.968 0.854 -0.582
H -1.204 2.102 -1.575
H 1.027 1.362 -0.813
H 0.078 1.657 1.637
H 1.251 -2.301 1.827
H -0.368 -2.084 -0.584
H 1.411 -1.920 -0.494

Saddle point (Å), 138 kJ/mol above the start
C -1.121 1.049 -1.151
C 0.082 1.080 -0.227
O -0.187 1.994 0.819
C 0.388 -0.278 0.326
N 0.699 -0.497 1.587
N 0.380 -1.798 1.719
C 0.438 -1.548 -0.325
H -0.928 0.425 -2.022
H -1.990 0.667 -0.619
H -1.334 2.060 -1.491
H 0.953 1.429 -0.795
H 0.279 1.692 1.603
H 1.096 -2.234 2.320
H -0.193 -1.816 -1.167
H 1.360 -2.106 -0.240

Product (Å), -15 kJ/mol from the start
C -0.937 1.080 -1.321
C 0.038 0.931 -0.179
O -0.516 1.626 0.934
C 0.323 -0.497 0.203
N 1.102 -0.557 1.406
N 0.939 -1.596 2.077
C 0.022 -1.593 -0.494
H -0.536 0.649 -2.236
H -1.880 0.593 -1.079
H -1.127 2.137 -1.489
H 0.993 1.395 -0.453
H 0.114 1.565 1.657
H 1.574 -1.521 2.879
H -0.516 -1.530 -1.427
H 0.328 -2.564 -0.138

Bond lengths, start to saddle to product (Å; atoms in order): N6-C7 1.50, 2.06, 2.73